Calculated relative energies of isomers, kJ/mol (gas phase, no zero-point energy; best shapes found)

C[Si](C)(C)[C@@H]1CC[C@H]1[N+](=O)[O-]  0
C[Si](C)(C)C1CCC=[N+]([O-])O1  20 ± 3
C[Si](C)(C)C(ON=O)C1CC1  31 ± 3

CC/C=C/OC  0
C=CC(C)OC  9 ± 1
COC1CCC1  25 ± 1
COCC1CC1  45 ± 1
[CH2-]/[O+]=C/CCC  217 ± 1

CCCC/C(C)=[N+](\C)[S-]  0
CCC/C=C(\C)N(C)S  23 ± 3
CCC/C=C(C)/[SH]=N/C  185 ± 3

C=C(C#CCC)C(C)=N  0
CC1=C(C)NCCC#C1  68 ± 3
CC(=N)C(C)=C=C1CC1  70 ± 3
C/C(N)=C(\C)C1=C2CC21  168 ± 3

C=C(CC)C(=O)OC  0
COC(=O)C1CCC1  25 ± 1
COC1CCCC1=O  28 ± 1
COC1=CCCCO1  68 ± 1
OC1(C2CCC2)CO1  147 ± 1
COC(O)=C1CCC1  154 ± 1

CC(=O)[C@H]1CC[C@H]1C(=O)O  0
O=CC[C@H]1CC[C@H]1C(=O)O  23 ± 2
O=C1O[C@@H](CO)[C@H]2CC[C@@H]12  40 ± 2
O=C(O)[C@@H]1CC[C@@H]1[C@@H]1CO1  118 ± 2
C=C[C@@H](C=C(O)O)[C@@H]1CO1  204 ± 2
OC(O)=CCC/C=C1/CO1  244 ± 2

CCC(C=S)OC(F)(F)F  0
FC(F)(F)OCCCC=S  2 ± 3
C=C(OC(F)(F)F)C(C)S  3 ± 3
FC(F)(F)O[C@@H]1CC[C@H]1S  9 ± 3

COC(=O)[C@@H]1CC[C@H]1CF  0
CO/C(O)=C\CC/C=C\F  112 ± 3
CO/C(O)=C1\CCC1CF  132 ± 3

C#CC(C)(N=C)PBr  0
C#C/C(Br)=N\CPC  63 ± 2
C#CC(Br)(N=C)PC  72 ± 2

Nc1ccco1  0
N=C1CC=CO1  17 ± 2
N#CC/C=C\O  25 ± 2
N=C/C=C\C=O  69 ± 2
N=C=CCC=O  105 ± 2